Computed reactant, transition state and product (electronic energies, gas phase; from a machine-learned potential, ±0.6 kcal/mol)

CSCOC(=S)P(C)F → CSCSC(=O)P(C)F ([1,3] shift of a group)

Start (Å)
C 1.88 -2.61 0.53
S 2.67 -1.25 -0.36
C 1.22 -0.57 -1.14
O 0.32 -0.02 -0.16
C -0.01 1.26 -0.22
S 0.36 2.36 -1.36
P -0.99 1.86 1.22
C -2.61 1.89 0.39
F -1.17 0.50 2.04
H 1.38 -3.27 -0.17
H 1.18 -2.22 1.27
H 2.67 -3.16 1.03
H 1.53 0.21 -1.84
H 0.66 -1.34 -1.66
H -2.60 2.65 -0.38
H -3.37 2.14 1.13
H -2.84 0.92 -0.06

Saddle point (Å), 33.9 kcal/mol above the start
C 2.00 -2.49 0.11
S 2.79 -1.12 -0.75
C 1.52 -0.47 -1.60
O 0.16 -0.18 0.28
C -0.12 1.03 0.22
S 0.34 2.12 -0.98
P -1.14 1.82 1.56
C -2.73 1.75 0.66
F -1.37 0.53 2.50
H 1.53 -3.16 -0.61
H 1.26 -2.07 0.79
H 2.78 -3.02 0.65
H 1.76 0.38 -2.22
H 0.62 -1.02 -1.78
H -2.68 2.46 -0.17
H -3.53 2.04 1.33
H -2.91 0.75 0.27

Product (Å), -11.2 kcal/mol from the start
C 2.68 -1.51 0.18
S 2.97 -0.54 -1.31
C 1.29 -0.00 -1.63
O -0.63 -1.10 0.24
C -0.51 0.09 0.44
S 0.63 1.16 -0.41
P -1.52 1.04 1.69
C -2.89 1.41 0.54
F -2.15 -0.21 2.45
H 2.00 -2.34 -0.03
H 2.29 -0.89 0.97
H 3.65 -1.90 0.48
H 1.30 0.51 -2.59
H 0.61 -0.85 -1.67
H -2.53 2.12 -0.21
H -3.71 1.86 1.08
H -3.23 0.50 0.04

Changing bonds at start, saddle and product (Å; atoms numbered as listed): C3–O4 1.45, 2.34, 2.90; C3–S6 3.07, 2.91, 1.81


COC(Br)=C=CF → C=[O+][C-](Br)/C=C/F ([1,4] hydrogen shift)

Start (Å)
C -1.69 0.15 0.02
O -0.87 1.31 0.16
C 0.44 1.07 0.11
Br 1.42 2.67 0.31
C 1.04 -0.08 -0.04
C 1.67 -1.20 -0.25
F 2.05 -2.02 0.75
H -2.71 0.49 0.11
H -1.46 -0.57 0.80
H -1.52 -0.31 -0.96
H 1.96 -1.60 -1.22

Saddle point (Å), 44.0 kcal/mol above the start
C -1.76 0.15 -0.02
O -1.01 1.32 0.01
C 0.28 1.04 -0.00
Br 1.42 2.50 -0.06
C 0.60 -0.27 0.25
C 1.63 -1.06 -0.09
F 1.89 -2.18 0.60
H -2.74 0.33 0.39
H -0.55 -0.64 0.61
H -1.71 -0.37 -0.97
H 2.30 -0.92 -0.93

Product (Å), +28.6 kcal/mol from the start
C -2.16 0.43 0.04
O -1.09 1.22 -0.01
C 0.17 0.84 -0.04
Br 1.35 2.26 -0.32
C 0.60 -0.49 0.09
C 1.87 -0.92 -0.10
F 2.18 -2.20 0.13
H -3.09 0.96 0.09
H -0.13 -1.23 0.42
H -2.06 -0.63 -0.09
H 2.70 -0.32 -0.44

Changing bonds at start, saddle and product (Å; atoms numbered as listed): C1–H9 1.09, 1.58, 2.64; C5–H9 2.68, 1.27, 1.08